Loss of acetic acid: 5 computed examples (gas phase, electronic energies; products apart; closed-shell steps only; ±0.6 kcal/mol)

barrier, reaction energy in kcal/mol
C=C(CO)OC(C)(O)O>>CC(=O)CO.CC(=O)O  24  -17
C=C(CO)OC(C)(O)O>>C=C(O)CO.CC(=O)O  34  -3
CC(C#CS)C(C)(O)O>>CC(=O)O.CC=C=CS  42  0
CC(O)(O)C1=CSCCO1>>C1=CSCCO1.CC(=O)O  73  0
CC(C#CS)C(C)(O)O>>CC(=O)O.CCC#CS  77  0